Lowest calculated barriers found (gas phase, no zero-point energy; products apart; closed-shell steps only; machine-learned potential)

Reactant: CC/C=C(\N)C(C)(C)NC
Product: CCCC(=N)C(C)(C)NC
Barrier: 67.8 ± 0.7 kcal/mol
Reaction energy: -1.4 ± 0.7 kcal/mol

Reactant: CC/C=C(\N)C(C)(C)NC
Product: C.C=CC(=N)C(C)(C)NC
Barrier: 69.3 ± 0.7 kcal/mol
Reaction energy: 18.4 ± 0.7 kcal/mol


Reactant: C#CCc1cccc(C)c1
Product: C#C/C=C1/C=C(C)C=CC1
Barrier: 94.9 ± 0.4 kcal/mol
Reaction energy: 22.7 ± 0.4 kcal/mol


Reactant: CC(=O)NCc1cccc(C(=O)OO)c1
Product: C=NC(C)=O.O=C(OO)c1ccccc1
Barrier: 99.6 ± 1.1 kcal/mol
Reaction energy: 34.2 ± 1.1 kcal/mol